Addition, calculated (gas phase, electronic energies; relative to separate molecules; closed-shell steps only; from a machine-learned potential)

(barrier, reaction energy; kcal/mol)
O=C(Cl)CS.c1c[nH]cn1 | O=C(Cl)CSC1C=NCN1 | 40.5 ± 0.7 | +6.6 ± 0.7
CC(=O)CCC(=O)Cl.NN | CC(=O)CCC(O)(Cl)NN | 28.6 ± 0.7 | -12.9 ± 0.7
CCC(=O)Cl.c1ccoc1 | C[C@H](C(=O)Cl)[C@H]1C=CCO1 | 57.3 ± 0.7 | -3.6 ± 0.7
N.O=C(Cl)Cc1ccc(C(F)(F)F)cc1 | N[C@H]1C=C(C(F)(F)F)C=C[C@@H]1CC(=O)Cl | 67.8 ± 1.1 | +18.0 ± 1.1
C=C(Cl)C#CC.ONCPCS | CC#CC(C)(Cl)N(O)CPCS | 41.1 ± 2.2 | -23.8 ± 0.8